[3,3] sigmatropic shift: 10 computed examples (gas phase, no zero-point energy; closed-shell steps only)

(barrier, reaction energy; kJ/mol)
O=CC1(N=O)CC=C(O)C1>>C=CC1(O)CC(N=O)=CO1  196 ± 9  21 ± 3
CC(C)=CC(C)OC(=O)N=O>>C/C=C/C(C)(C)OC(=O)N=O  126 ± 9  7 ± 9
CC(=S)C=C=NCC(C)=S>>C=C(C)SC(C#N)C(C)=S  69 ± 3  -61 ± 3
C/C(F)=C/O/C(C=O)=C\F>>CC(F)(C=O)OC=C=CF  231 ± 3  37 ± 3
O=C1CC=C=COS1>>C#CC1OSC(=C)O1  203 ± 3  48 ± 2
C=C(C)C(S)S/C=C/OC>>COC(C=S)C/C(C)=C\S  110 ± 3  -4 ± 3
C#COC/N=C(\C)CN>>C=NC(C)(C=C=O)CN  69 ± 3  -151 ± 3
C=C(C)C(C)CC(N)=S>>C=C(N)SC/C(C)=C/C  158 ± 3  74 ± 3
C=C(C)C(S)S/C=C/OC>>COC(C=S)C/C(C)=C/S  103 ± 3  0 ± 3
CC1=CC(=O)SC1C=S>>CC1=CC(=S)OSC=C1  255 ± 3  124 ± 3